Isomers, calculated energies in kcal/mol (gas phase, no zero-point energy; best shapes found; ±0.6 kcal/mol)

isomer,energy
[OH2+]CCBr,0
C[Br+]CO,11
C[OH+]CBr,13

---

isomer,energy
N/C(=N/O)C(Cl)C=S,0
N=C1NO[C@@H](S)[C@@H]1Cl,0
N=C(NO)/C(Cl)=C\S,2
N=C1C(Cl)CSN1O,3
N=C(NO)C(Cl)C=S,7

---

isomer,energy
C=CN(N)[SiH2]Cl,0
NN[SiH2]/C=C/Cl,31
N=NC([SiH3])CCl,50
NN1[SiH2]C1CCl,57

---

isomer,energy
C[C@@H]1CCC[C@@H](O)C1,0
CCCC(C)CC=O,12
CC(C)CCCC=O,12
C=CCCCC(C)O,23

---

isomer,energy
C=C1[C@@H](CN)CC[C@]1(Br)CC,0
C=C1CCNCCC1(Br)CC,8
CC[C@@]1(Br)/C(=C\CN)C[C@@H]1C,19
C=CC(Br)(CC)C(=C)CCN,22

---

isomer,energy
CC(=S)[C@@H]1C[C@H](C)N(C)CO1,0
C/C(S)=C1\CC(C)N(C)CO1,1
CC(=S)[C@@H]1C[C@@H](C)N(C)CO1,5
C=CN(C)COC(=C)C(C)S,18
C=CC/C(OCNC)=C(\C)S,21
CC(S)=C=CC(C)N(C)CO,28

---

isomer,energy
CCC(S)C(C)(C)Cl,0
CC(S)CC(C)(C)Cl,0
CC(CS)C(C)(C)Cl,0
CC(Cl)C(C)(C)CS,1

---

isomer,energy
C=CC#CC(=C)CC,0
C=CC(C)=C=C=CC,5
C=CC1=C(/C=C\C)C1,14
CC=C=C1C/C1=C\C,27
CC#CC1=C(CC)C1,28

---

isomer,energy
C[C@@]1(CF)OC(=O)C[C@@H]1C=O,0
CC1(CF)OC(=O)C/C1=C\O,5
C=C(CF)/C(=C/O)CC(=O)O,11
C=C(C=O)C(C)(CF)OC=O,22
CC(O)(CF)/C(C=C=O)=C/O,35
C[C@@]1(CF)O[C@@]2(O)C[C@@]12C=O,52

---

isomer,energy
C=CS[C@@H]1C(=N)N[SiH2][C@@H]1P,0
C=CSC(=C=N)C(P)[SiH2]N,27
C/C=[S+]\[C-](C#N)C(P)[SiH2]N,29